Computed reactions and barriers (gas phase, electronic energies; from a machine-learned potential, ±0.6 kcal/mol)

C/C([NH2:1])=[CH:2]/C/C=C\[NH2:3]>>CC(=[NH:1])[CH2:2]C/C=C\[NH2:3]
broken N1–H4, N3–H5; formed C2–H5, N3–H4
Ea = 44.0 kcal/mol; ΔE = -4.1 kcal/mol

C/C(=C/C/[CH:2]=C\[NH2:3])[NH2:1]>>C/C(=C/C[CH2:2]C=[NH:3])[NH2:1]
broken N1–H4, N3–H5; formed N1–H5, C2–H4
Ea = 46.2 kcal/mol; ΔE = -0.3 kcal/mol

N/C([CH3:1])=[CH:2]\C/[CH:3]=[CH:4]\N>>NC(=[CH2:1])[C@H:2]1C[C@H:3]1[CH2:4]N
broken C1–H5; formed C2–C3, C4–H5
Ea = 62.2 kcal/mol; ΔE = +13.4 kcal/mol

N/C=C\C/C=C(/[CH3:1])[NH2:2]>>N/C=C\C[CH-]C(=[CH2:1])[NH3+:2]
broken C1–H3; formed N2–H3
Ea = 78.6 kcal/mol; ΔE = +59.5 kcal/mol

C/C(=C/C/[CH:2]=[CH:3]\N)[NH2:1]>>CC1=CC[CH:2]([CH2:3]N)[NH:1]1
broken N1–H4; formed N1–C2, C3–H4
Ea = 82.0 kcal/mol; ΔE = -8.0 kcal/mol